Calculated reactions (gas phase, no zero-point energy; reactants and products apart; closed-shell steps only; ±0.6 kcal/mol)

CO[C:1](OCO)=[O:2].[FH:3]>>CO[C:1](OCO)([OH:2])[F:3]
broken F3-H4; formed C1-F3, O2-H4
barrier 32.1 kcal/mol, energy change 7.5 kcal/mol

CO[C:2](=O)[O:1]CO.[FH:3]>>CO[C:2](=O)[F:3].OC[OH:1]
broken O1-C2, F3-H4; formed O1-H4, C2-F3
barrier 45.4 kcal/mol, energy change 9.6 kcal/mol

C[O:2][C:1](=O)OCO.[FH:3]>>C[OH:2].O=[C:1](OCO)[F:3]
broken C1-O2, F3-H4; formed C1-F3, O2-H4
barrier 48.2 kcal/mol, energy change 11.6 kcal/mol

---

Cc1ccc(CO[C:1](=O)[O:2]C)cc1.N[OH:3]>>C[OH:2].Cc1ccc(CO[C:1](=O)[O:3]N)cc1
broken C1-O2, O3-H4; formed C1-O3, O2-H4
barrier 51.8 kcal/mol, energy change 3.5 kcal/mol

COC(=O)OC[c:1]1ccc(C)c[cH:2]1.O[NH2:3]>>COC(=O)OC[C:1]1([NH:3]O)C=CC(C)=C[CH2:2]1
broken N3-H4; formed C1-N3, C2-H4
barrier 69.6 kcal/mol, energy change 12.9 kcal/mol